Computed reactions and their energies (gas phase, no zero-point energy; reactants and products apart; closed-shell steps only; from a machine-learned potential, ±0.6 kcal/mol)

**C#CC(C)(C#N)C(C)C**

| product | reaction energy (kcal/mol) | kind |
|---|---|---|
| C=C=C(C)C#N.C=CC | +21.1 | loss of propene |
| C#CC(C)=C=N.C=CC | +47.2 | loss of propene |
| C#CC(=C)C(C)C.[C-]#[NH+] | +39.9 |  |
| C#C[C@@]1(C)[C]NC[C@H]1C | +36.2 |  |
| C=C1CC1(C#N)C(C)C | +0.2 |  |

**N#CCCCBr.[CH2-][S+](C)C**

| product | reaction energy (kcal/mol) | kind |
|---|---|---|
| CC(CBr)CC#N.CSC | -54.5 |  |